Easiest reactions found, calculated (gas phase, electronic energies; reactants and products apart; closed-shell steps only; machine-learned potential)

reaction, barrier, reaction energy (kcal/mol)
CC(S)(Cl)N=O.CC[SiH2]C=S -> CC/[SiH]=C\SONC(C)(S)Cl | 26.9 ± 0.8 | 0.0 ± 0.8
FC(F)[C@@H]1CCC=C[C@@H]1[C@@H]1CO1 -> CC(=O)[C@H]1C=CCC[C@H]1C(F)F | 63.4 ± 2.2 | -29.2 ± 0.8
FC(F)[C@@H]1CCC=C[C@@H]1[C@@H]1CO1 -> O=CC[C@H]1C=CCC[C@H]1C(F)F | 67.0 ± 2.2 | -21.3 ± 0.8
CN(C)N(C=O)C=C=C=C=N -> C[NH+](C)N(C#C[C-]=C=N)C=O | 50.2 ± 0.8 | +43.6 ± 0.8
CN(C)N(C=O)C=C=C=C=N -> CN(C)C(=N)C#C/C=N/C=O | 51.2 ± 0.8 | -38.2 ± 0.8
CN(C)N(C=O)C=C=C=C=N -> C=NC.N=C=C=C=C/N=C/O | 54.7 ± 0.8 | +4.6 ± 0.8
CN(C)N(C=O)C=C=C=C=N -> CN(C)N(C=O)C=C=C1C=N1 | 59.8 ± 0.8 | +20.7 ± 0.8
C=C(CO)N=N.CC(O)Br -> N/N=C(/CO)CCC(O)Br | 43.9 ± 0.8 | -29.2 ± 0.7
C=C(CO)N=N.CC(O)Br -> C[C@@H](Br)O[C@](C)(CO)N=N | 51.6 ± 0.7 | -17.4 ± 0.7
CCC(C)(N)CS -> CC/C(C)=C/S.N | 66.4 ± 0.5 | +14.1 ± 0.5
CCC(C)(N)CS -> C=S.CCC(C)N | 73.0 ± 0.6 | +28.9 ± 0.5
CCC(C)(N)CS -> C=C(CC)CS.N | 73.4 ± 0.5 | +16.1 ± 0.5
CCC(C)(N)CS -> C/C=C(\C)CS.N | 76.5 ± 0.5 | +14.7 ± 0.5
CCC(C)(N)CS -> CC.CC(=N)CS | 100.2 ± 0.5 | +15.4 ± 0.5
CCC(C)(N)CS -> C.CCC(=N)CS | 100.8 ± 0.5 | +13.2 ± 0.5
CC(C)(Cl)NF.COC(S)N=S -> COC(S)NSN(F)C(C)(C)Cl | 21.3 ± 0.8 | -33.0 ± 0.8
CN[C@@H]1[C@@H](CN)C[C@H]1C -> CC1C=C(CN)C1.CN | 71.2 ± 0.7 | +23.6 ± 0.6
CN[C@@H]1[C@@H](CN)C[C@H]1C -> C=C1C[C@@H](C)[C@@H]1NC.N | 72.4 ± 0.6 | +15.1 ± 0.6
CCC(C)(N)C(N)N -> CCC(C)(N)C=N.N | 54.2 ± 0.6 | +12.9 ± 0.6
CCC(C)(N)C(N)N -> C=C(CC)C(N)N.N | 73.1 ± 0.6 | +18.5 ± 0.6
CCC(C)(N)C(N)N -> C/C=C(\C)C(N)N.N | 73.6 ± 0.6 | +17.3 ± 0.6
CCC(C)(N)C(N)N -> C.CCC(=N)C(N)N | 85.4 ± 2.1 | +15.6 ± 0.6
CCC(C)(N)C(N)N -> CC.CC(=N)C(N)N | 101.0 ± 0.6 | +17.0 ± 0.6